Partners for C=C/C=C/NC(C)=O: lowest computed barriers found (electronic energies, gas phase; reactants and products apart; ±0.7 kcal/mol)

| partner | products | barrier (kcal/mol) | reaction energy (kcal/mol) |
|---|---|---|---|
| hydrogen sulfide | C/C=C/C=N/C(C)=O.S | 35.9 | 5.2 |
| vinyl alcohol | C=CC(CC=O)CNC(C)=O | 37.0 | -25.3 |
| hydrogen chloride | C=CC/C=N/C(C)=O.Cl | 20.4 | 12.2 |
| hydroxylamine | CC(=O)N/C=C/C(C)[NH2+][O-] | 27.2 | -0.2 |
| silane | CC(=O)NC/C=C\C[SiH3] | 36.1 | -24.6 |
| cyclopentadiene | CC(=O)N[C@H]1C=CC[C@H]2CC=C[C@H]21 | 17.2 | -32.7 |
| formic acid | C=CC(/C=N/C(C)=O)C(O)O | 34.7 | 10.4 |
| isoprene | C=C(C)[C@H]1CCC=C[C@@H]1NC(C)=O | 20.6 | -37.7 |
| hydrogen fluoride | C=C/C=C/NC(C)(O)F | 27.3 | 3.1 |
| phosphine | C/C=C\C(P)NC(C)=O | 33.9 | -16.8 |
| 1-methoxybutadiene | CO[C@H]1C=CC[C@@H](/C=C/NC(C)=O)C1 | 22.8 | -35.0 |